CF with 10 partners: lowest calculated barriers found (gas phase, electronic energies; reactants and products apart; closed-shell steps only; from a machine-learned potential)

| partner | products | barrier (eV) | reaction energy (eV) |
|---|---|---|---|
| hydroxylamine | CNO.F | 2.73 ± 0.01 | -0.41 ± 0.01 |
| ethanol | CCOC.F | 2.87 ± 0.02 | -0.18 ± 0.02 |
| hydroxyborane | OBCF.[H][H] | 1.97 ± 0.01 | 0.08 ± 0.01 |
| dimethylborane | CB(C)CF.[H][H] | 1.29 ± 0.02 | 0.10 ± 0.02 |
| hydrogen cyanide | C=NCF | 3.23 ± 0.09 | -0.29 ± 0.01 |
| methylamine | CNC.F | 2.73 ± 0.02 | -0.30 ± 0.01 |
| isoprene | CC(C)=CCCF | 2.51 ± 0.09 | -1.04 ± 0.02 |
| phosphaethene | CPCF | 2.09 ± 0.01 | -1.22 ± 0.01 |
| vinyl alcohol | CC(O)CF | 2.87 ± 0.09 | -1.15 ± 0.02 |
| hydrogen peroxide | COO.F | 2.72 ± 0.01 | -0.27 ± 0.01 |